Lowest calculated barriers found (gas phase, electronic energies; products apart; from a machine-learned potential)

CCS/C(=C/O)OC(C)CCl

| product | barrier (kJ/mol) | reaction energy (kJ/mol) | kind |
|---|---|---|---|
| C=C.CC(CCl)OC(=S)CO | 206 ± 3 | 66 ± 3 | loss of ethylene |
| C=CCCl.CCSC(=O)CO | 232 ± 3 | 20 ± 3 |  |

CCC(CC=N)N[SiH3]

| product | barrier (kJ/mol) | reaction energy (kJ/mol) | kind |
|---|---|---|---|
| CCC1CCN[SiH2]N1 | 178 ± 2 | -141 ± 2 |  |
| CC/C=C/C=N.N[SiH3] | 274 ± 2 | 51 ± 2 |  |
| CCC(/C=C/N)N[SiH3] | 284 ± 2 | 5 ± 2 | [1,3] hydrogen shift |
| C/C=C/CC=N.N[SiH3] | 338 ± 2 | 65 ± 2 |  |
| CCC(=N)CC=N.[SiH4] | 345 ± 2 | 145 ± 2 |  |
| CC/C=N/[SiH3].CC=N | 404 ± 2 | 82 ± 2 |  |
| CCC1CCNN1[SiH3] | 417 ± 2 | 58 ± 2 |  |
| CC.N=CC/C=N/[SiH3] | 422 ± 2 | 86 ± 2 | loss of ethane |
| C#N.CCC(C)N[SiH3] | 437 ± 9 | 35 ± 2 | loss of hydrogen cyanide |